Calculated reaction path (gas phase, electronic energies; ±2 kJ/mol)

C=N[C@@H](C)[C@@H](C)N → C/C=N/C.CC=N

19
reactant, positions in Å
C -1.81 0.14 1.69
N -0.60 0.08 1.32
C -0.26 0.69 0.05
C 0.78 1.78 0.27
C 0.24 -0.41 -0.92
C 1.47 -1.14 -0.41
N -0.78 -1.39 -1.26
H -2.59 0.63 1.09
H -2.10 -0.31 2.63
H -1.15 1.13 -0.41
H 1.14 2.16 -0.68
H 0.34 2.61 0.83
H 1.62 1.39 0.85
H 0.50 0.11 -1.85
H 1.77 -1.90 -1.14
H 2.31 -0.47 -0.25
H 1.24 -1.63 0.53
H -1.63 -0.94 -1.57
H -1.03 -1.92 -0.43

19
transition state, 204 kJ/mol above the reactant
C 0.31 -1.81 -1.13
N 0.09 -0.49 -1.34
C 0.82 0.35 -0.65
C 0.71 1.82 -0.92
C -0.22 -0.03 1.21
C -1.55 0.60 0.98
N -0.18 -1.36 1.34
H 1.34 -2.14 -0.93
H -0.28 -2.49 -1.72
H 1.77 0.01 -0.22
H 0.88 2.41 -0.01
H 1.46 2.13 -1.65
H -0.27 2.06 -1.32
H 0.56 0.56 1.69
H -1.47 1.63 0.65
H -2.11 0.03 0.24
H -2.12 0.59 1.92
H 0.73 -1.66 1.70
H -0.18 -1.84 0.16

19
product, +53 kJ/mol relative to the reactant
C 0.53 -1.41 -1.39
N 0.43 0.02 -1.18
C 1.49 0.65 -0.88
C 1.50 2.12 -0.63
C -1.08 -0.36 1.66
C -2.31 -0.15 0.85
N -0.68 -1.53 1.98
H 1.56 -1.78 -1.28
H 0.17 -1.65 -2.38
H 2.45 0.12 -0.80
H 1.88 2.32 0.37
H 2.17 2.62 -1.33
H 0.50 2.53 -0.73
H -0.53 0.54 1.95
H -2.04 0.27 -0.11
H -2.82 -1.10 0.71
H -2.98 0.55 1.35
H 0.18 -1.47 2.51
H -0.10 -1.92 -0.66

Changing bonds at start, saddle and product (Å; atoms numbered as listed): C3–C5 1.54, 2.17, 3.75; N7–H19 1.01, 1.28, 2.73; C1–H19 3.06, 1.38, 1.09